[R]CCCC=O: calculated barriers against R (gas phase, electronic energies; closed-shell steps only; lowest routes found; from a machine-learned potential)

R = trimethylsilyl: C[Si](C)(C)CCCC=O → C[Si](C)(C)[C@@H]1CC[C@H]1O

| R | barrier (kcal/mol) | reaction energy (kcal/mol) |
|---|---|---|
| trimethylsilyl | 86.9 ± 0.6 | +13.1 ± 0.6 |
| methyl | 88.6 ± 0.2 | +11.9 ± 0.2 |
| ethyl | 89.5 ± 0.3 | +12.2 ± 0.3 |
| chloromethyl | 90.0 ± 0.5 | +10.7 ± 0.5 |
| dihydroxyboryl | 90.0 ± 0.6 | +14.2 ± 0.6 |
| chloro | 91.4 ± 0.4 | +11.7 ± 0.4 |
| bromo | 91.5 ± 0.4 | +12.0 ± 0.4 |